Easiest reactions found, calculated (gas phase, no zero-point energy; products apart; closed-shell steps only; from a machine-learned potential)

reaction, barrier, reaction energy (kJ/mol)
O=C(O)C1=NC(CCl)SC1 -> [O-]/C(O)=C1\CSC(CCl)=[NH+]1 | 264 ± 3 | 87 ± 3
O=C(O)C1=NC(CCl)SC1 -> O=C(O)/C(CS)=N/C=C/Cl | 265 ± 9 | 92 ± 3
O=C(O)C1=NC(CCl)SC1 -> O=C(O)C(C=S)/N=C/CCl | 273 ± 3 | 107 ± 3
O=C(O)C1=NC(CCl)SC1 -> O=C(O)C(C=S)/N=C\CCl | 273 ± 3 | 117 ± 3
O=C(O)C1=NC(CCl)SC1 -> ClCC1N=CCS1.O=C=O | 312 ± 3 | -26 ± 3